Calculated reactions, lowest barriers found (gas phase, electronic energies; relative to separate molecules; ±0.5 kcal/mol)

Reactions of COCC=O.O=CO
* COCC(O)OC=O, Ea = 10 kcal/mol; ΔE = -14 kcal/mol
* CO/C=C/OC(O)O, Ea = 41 kcal/mol; ΔE = 7 kcal/mol
* COCC(O)O[C]O, Ea = 42 kcal/mol; ΔE = 29 kcal/mol
* COCC(O)C(=O)O, Ea = 82 kcal/mol; ΔE = -22 kcal/mol
* O=CCOCC(O)O, Ea = 83 kcal/mol; ΔE = -2 kcal/mol